[R]CCl with isoprene (addition): computed barriers for 5 substituents R (gas phase, electronic energies; relative to separate molecules; lowest routes found)

R = dimethylphosphino: C=CC(=C)C.CP(C)CCl → C/C=C(/C)CC(Cl)P(C)C

R,barrier / kcal/mol,reaction energy / kcal/mol
ethyl,52.5 ± 2.1,-23.1 ± 0.6
fluoro,53.7 ± 2.1,-25.5 ± 0.6
H,53.4 ± 2.1,-22.3 ± 0.5
mercapto,49.5 ± 2.1,-23.1 ± 0.6
dimethylphosphino,52.3 ± 2.1,-22.0 ± 0.7